Lowest calculated barriers found (gas phase, no zero-point energy; reactants and products apart; from a machine-learned potential, ±0.6 kcal/mol)

CCNC(C)=C=N
* CC/N=C(\C)[C]N, barrier 36.8 kcal/mol   energy change +16.3 kcal/mol
* C=C.CC(=N)C=N, barrier 52.7 kcal/mol   energy change +3.3 kcal/mol
* CC/N=C(\C)C#N.[H][H], barrier 61.1 kcal/mol   energy change +4.2 kcal/mol
* CCNC(C)C#N, barrier 65.5 kcal/mol   energy change -27.6 kcal/mol
* CC/N=C(/C)C=N, barrier 75.1 kcal/mol   energy change -14.4 kcal/mol

* * *

C#CC(=N)C=O.NC1=CON1S
* C#C[C@@](N)(C=O)[C@@H]1ON(S)C1=N, barrier 17.1 kcal/mol   energy change -33.4 kcal/mol
* C#CC(=N)[C@@H](O)[C@@H]1ON(S)C1=N, barrier 21.5 kcal/mol   energy change -34.4 kcal/mol

* * *

CC(C)(O)SC(=O)O
* CC(C)=O.OC(O)=S, barrier 20.4 kcal/mol   energy change +18.8 kcal/mol
* CC(C)=O.O.O=C=S, barrier 36.3 kcal/mol   energy change +10.7 kcal/mol
* CC(C)(O)S.O=C=O, barrier 43.4 kcal/mol   energy change -2.6 kcal/mol
* C=C(C)O.OC(O)=S, barrier 45.5 kcal/mol   energy change +29.8 kcal/mol
* CC1(C)OC(O)(O)S1, barrier 58.8 kcal/mol   energy change +22.7 kcal/mol

* * *

CC(C)(Br)C(N)CS
* Br.CC(C)=C(N)CS, barrier 47.4 kcal/mol   energy change +18.0 kcal/mol
* C=S.CC(C)(Br)CN, barrier 79.6 kcal/mol   energy change +27.7 kcal/mol
* CC(C)(Br)CC(N)S, barrier 82.4 kcal/mol   energy change +0.3 kcal/mol
* CC(C)Br.N=CCS, barrier 103.5 kcal/mol   energy change +20.6 kcal/mol